Computed reactions, easiest found (gas phase, electronic energies; products apart; closed-shell steps only; machine-learned potential)

Reactant: C1=CCC(C2CC2)CC1
Product: C/C=C/C1CC=CCC1
Barrier: 72.3 ± 2.0 kcal/mol
Reaction energy: -7.5 ± 0.4 kcal/mol

Reactant: C1=CCC(C2CC2)CC1
Product: C=C(C)C1CC=CCC1
Barrier: 73.5 ± 2.0 kcal/mol
Reaction energy: -7.5 ± 0.4 kcal/mol

Reactant: C1=CCC(C2CC2)CC1
Product: C1CC12[C@H]1CC[C@@H]2CC1
Barrier: 112.2 ± 0.5 kcal/mol
Reaction energy: -6.1 ± 0.4 kcal/mol

Reactant: C[C@@H]1CC[SiH2][C@@](C)(Cl)S1
Product: C=C1[SiH2]CCC(C)S1.Cl
Barrier: 38.3 ± 0.6 kcal/mol
Reaction energy: 18.7 ± 0.6 kcal/mol

Reactant: C[C@@H]1CC[SiH2][C@@](C)(Cl)S1
Product: C/C(Cl)=[SiH]/CCC(C)S
Barrier: 72.2 ± 2.1 kcal/mol
Reaction energy: 40.3 ± 0.6 kcal/mol

Reactant: C[C@@H]1CC[SiH2][C@@](C)(Cl)S1
Product: C/C=C/C[SiH2]C(C)(S)Cl
Barrier: 73.6 ± 0.6 kcal/mol
Reaction energy: 20.1 ± 0.6 kcal/mol

Reactant: C[C@@H]1CC[SiH2][C@@](C)(Cl)S1
Product: C=CCC[SiH2]C(C)(S)Cl
Barrier: 75.0 ± 0.6 kcal/mol
Reaction energy: 24.4 ± 0.6 kcal/mol